Reactions found by calculation (gas phase, no zero-point energy; relative to separate molecules; from a machine-learned potential)

reactant: COC1C2=[C:1]1[CH2:2]2.O/C=C\[N+:4]#[C-:3]
product: CO[C@@H]1C2=[CH:2][C@@:1]21[N:4](/C=C\O)[CH:3]
bonds: broken C2–H5; formed C1–N4, H5–C3
barrier: 40.9 ± 0.8 kcal/mol
reaction energy: -2.6 ± 0.8 kcal/mol


reactant: O=[N:1][C@H:2]1[C@H]2C[P:3]21
product: [O-][N+:1]1=[CH:2]C2C[P:3]21
bonds: broken C2–P3; formed N1–P3
barrier: 17.1 ± 0.5 kcal/mol
reaction energy: -4.9 ± 0.4 kcal/mol

reactant: C1[C@@H]2[C@H:2](N=[O:1])[P:3]12
product: C1C2[CH:2]=N[O:1][P:3]12
bonds: broken C2–P3; formed O1–P3
barrier: 24.1 ± 2.0 kcal/mol
reaction energy: -41.5 ± 0.4 kcal/mol

reactant: O=N[C@H:1]1[C@H:2]2[CH2:3][P:4]12
product: O=N/[CH:1]=[P:4]/[CH:2]=[CH2:3]
bonds: broken C1–C2, C3–P4
barrier: 48.3 ± 2.0 kcal/mol
reaction energy: 1.7 ± 2.0 kcal/mol

reactant: C1[C@@H]2[C@H:3]([N:2]=[O:1])[P:4]12
product: C1C2[C:3]3=[P:4]12[N:2]3[OH:1]
bonds: broken C3–H5; formed O1–H5, N2–P4
barrier: 54.6 ± 0.4 kcal/mol
reaction energy: 25.7 ± 0.4 kcal/mol